Calculated relative energies of isomers, kcal/mol (gas phase, no zero-point energy; best shapes found; ±0.7 kcal/mol)

F[C@@]12C[C@@H](CO1)NN[C@@H]2[SiH3]  0.0
NN[C@H]([SiH3])[C@]1(F)CC=CO1  8.4
NNC([SiH3])/C(F)=C\CC=O  19.8
NN/C([SiH3])=C(/F)C/C=C\O  20.0
NN[C@H]([SiH3])[C@@H](F)/C=C\C=O  20.9